Calculated reactions and barriers (electronic energies, gas phase; relative to separate molecules; products apart, ions in contact; closed-shell steps only)

C1C[C@:2]2([F:1])CNN[C@@H:3]2C1>>C1C[C:2]2=[C:3](C1)NNC2.[FH:1]
broken F1–C2, C3–H4; formed F1–H4
barrier 63.8 ± 0.7 kcal/mol   ΔE +19.4 ± 0.7 kcal/mol

C1C[CH2:3][C@:2]2([F:1])CNN[C@H]12>>C1C[CH:3]=[C:2]2CNNC12.[FH:1]
broken F1–C2, C3–H4; formed F1–H4
barrier 64.6 ± 0.6 kcal/mol   ΔE +21.3 ± 0.7 kcal/mol

F[C@@]12CNN[C@@H:3]1[CH2:2][CH2:1]C2>>FC1(C[CH3:1])CNN[C:3]1=[CH2:2]
broken C1–C2, C3–H4; formed C1–H4
barrier 103.9 ± 2.1 kcal/mol   ΔE +15.2 ± 0.6 kcal/mol

F[C@:1]12CCC[C@H:2]1[NH:3]NC2>>F[CH:1]1CCC/[CH:2]=[N:3]\NC1
broken C1–C2, N3–H4; formed C1–H4
barrier 110.4 ± 0.7 kcal/mol   ΔE +14.6 ± 0.7 kcal/mol


NOOC[CH:4]=[NH:3].SC/[C:2](Cl)=C/[NH2:1]>>NOOC[C@@H:4]([C@@:2](Cl)(C=[NH:1])CS)[NH2:3]
broken N1–H5; formed C2–C4, H5–N3
barrier 28.4 ± 0.8 kcal/mol   ΔE -20.0 ± 0.8 kcal/mol

N/C=[C:1](/CS)[Cl:2].N=C[CH2:3][O:4][O:5]N>>N/C=[CH:1]/CS.N=C[CH:3]=[O:4].[Cl-:2].[NH2+]=[O:5]
broken C1–Cl2, C3–H6, O4–O5; formed C1–H6
barrier 28.7 ± 2.2 kcal/mol   ΔE -21.4 ± 2.2 kcal/mol


C=C(C(C)(C)[NH:4]C)[PH:1][C:2](=O)[OH:3]>>C=C(C(C)(C)[NH2+:4]C)[PH-:1].O=[C:2]=[O:3]
broken P1–C2, O3–H5; formed N4–H5
barrier 25.8 ± 0.8 kcal/mol   ΔE +35.5 ± 0.8 kcal/mol

CNC(C)(C)C(=[CH2:1])[PH:2][C:3](=O)[OH:4]>>CNC(C)(C)C([CH3:1])=[PH:2].O=[C:3]=[O:4]
broken P2–C3, O4–H5; formed C1–H5
barrier 41.8 ± 0.8 kcal/mol   ΔE -5.4 ± 0.8 kcal/mol

C=C(C(C)(C)NC)[PH:1]C(O)=[O:2]>>C=C(C(C)(C)NC)[P:1]=C(O)[OH:2]
broken P1–H3; formed O2–H3
barrier 58.4 ± 0.8 kcal/mol   ΔE +19.6 ± 0.8 kcal/mol

C=C(C(C)(C)NC)[PH:1][C:2](=O)[OH:3]>>C=C(C(C)(C)NC)[P:1]=[C:2]=O.[OH2:3]
broken P1–H4, C2–O3; formed O3–H4
barrier 64.7 ± 0.8 kcal/mol   ΔE +22.0 ± 0.8 kcal/mol


NC[CH2:4]/C=[C:3](/Cl)C[C:2]#[CH:1]>>NC/[CH:4]=C\[C:3]1(Cl)C[C:2]1=[CH2:1]
broken C4–H5; formed C1–H5, C2–C3
barrier 49.4 ± 0.6 kcal/mol   ΔE +5.5 ± 0.6 kcal/mol

C#CC/[C:1](Cl)=C\[CH2:2][CH2:3][NH2:4]>>C#CC[CH:1](Cl)C=[CH2:2].[CH2:3]=[NH:4]
broken C2–C3, N4–H5; formed C1–H5
barrier 52.6 ± 0.6 kcal/mol   ΔE +21.8 ± 0.6 kcal/mol

C#C[CH2:1]/[C:2](=C\CCN)[Cl:3]>>C#C[CH:1]=[C:2]=CCCN.[ClH:3]
broken C1–H4, C2–Cl3; formed Cl3–H4
barrier 70.0 ± 0.6 kcal/mol   ΔE +27.1 ± 0.6 kcal/mol

NCC/C=C(/Cl)[CH2:3][C:2]#[CH:1]>>NCC/C=C(/Cl)[CH:3]1[CH:1]=[CH:2]1
broken C3–H4; formed C1–C3, C2–H4
barrier 72.4 ± 0.6 kcal/mol   ΔE +19.3 ± 0.6 kcal/mol


OC1=C2CNS[CH:1]1[O:2]2>>OC1=[CH:1]SNCC1=[O:2]
broken C1–O2
barrier 26.0 ± 0.6 kcal/mol   ΔE -69.6 ± 0.6 kcal/mol

C1N[S:2]C2OC1=C2[OH:1]>>C1N[SH+:2]C2OC1=C2[O-:1]
broken O1–H3; formed S2–H3
barrier 42.2 ± 0.6 kcal/mol   ΔE +37.3 ± 0.6 kcal/mol

C1NS[CH:4]2O[C:3]1=[C:2]2[OH:1]>>C1NS[C@@H:4]2O[C@:3]12[CH:2]=[O:1]
broken O1–H5, C2–C4; formed C2–H5, C3–C4
barrier 56.8 ± 0.6 kcal/mol   ΔE -44.7 ± 0.6 kcal/mol


CC1=[C:1]2C[CH:2]12.NC[C:3]#[C:4]Br>>CC1=[CH:2]C[C:1]12[C:3](CN)=[C:4]2Br
broken C1–C2; formed C1–C3, C1–C4
barrier 4.8 ± 0.7 kcal/mol   ΔE -62.9 ± 0.7 kcal/mol


CNC(C)[C:3]#[N:4].NC([NH2:1])=[C:2](F)Cl>>CN[C@H](C)[C:3]([C@@:2](F)(Cl)C(N)=[NH:1])=[NH:4]
broken N1–H5; formed C2–C3, H5–N4
barrier 27.6 ± 0.9 kcal/mol   ΔE -17.5 ± 0.8 kcal/mol

CNC(C)[C:3]#[N:4].NC([NH2:1])=[C:2](F)Cl>>CN[C@H](C)/[CH:3]=[N:4]/[C@@:2](F)(Cl)C(N)=[NH:1]
broken N1–H5; formed C2–N4, H5–C3
barrier 40.4 ± 0.8 kcal/mol   ΔE -16.1 ± 0.8 kcal/mol

CNC(C)[C:2]#[N:3].NC(=C(F)Cl)[NH2:1]>>CNC(C)[C:2]([NH:1]/C(N)=C(\F)Cl)=[NH:3]
broken N1–H4; formed N1–C2, H4–N3
barrier 60.5 ± 0.8 kcal/mol   ΔE -12.2 ± 0.8 kcal/mol

CNC(C)[C:4]#[N:5].NC([NH2:1])=[C:2](F)[Cl:3]>>CNC(C)[c:4]1[nH:1]c(N)[c:2](F)[n:5]1.[ClH:3]
broken N1–H6, C2–Cl3; formed N1–C4, C2–N5, Cl3–H6
barrier 64.8 ± 0.9 kcal/mol   ΔE -26.5 ± 0.9 kcal/mol

CC(C#N)[NH:3]C.N[C:1](N)=[C:2](F)Cl>>C[C@H](C#N)[N:3](C)[C@@:2](F)(Cl)[CH:1](N)N
broken N3–H4; formed C1–H4, C2–N3
barrier 70.9 ± 0.9 kcal/mol   ΔE -19.0 ± 0.8 kcal/mol


CC(C(O)(O)[CH:2]=[CH2:3])[BH2:1]>>CC1C(O)(O)[CH2:2][CH2:3][BH:1]1
broken B1–H4; formed B1–C3, C2–H4
barrier 15.8 ± 0.6 kcal/mol   ΔE -28.4 ± 0.6 kcal/mol

C=C[C:2](C(C)[BH2:1])([OH:3])[OH:4]>>C=C[C:2](C(C)[BH2-:1][OH2+:4])=[O:3]
broken C2–O4, O3–H5; formed B1–O4, O4–H5
barrier 46.7 ± 0.6 kcal/mol   ΔE -18.1 ± 0.6 kcal/mol

B[CH:1](C)[C:2](O)(C=C)[OH:3]>>B/[C:1](C)=[C:2](\O)C=C.[OH2:3]
broken C1–H4, C2–O3; formed O3–H4
barrier 47.7 ± 0.6 kcal/mol   ΔE +3.9 ± 0.6 kcal/mol

OC(O)([CH:2]([BH2:1])[CH3:3])[CH:4]=[CH2:5]>>OC1(O)[C@H:2]([CH2:3][BH2:1])[C@@H:4]1[CH3:5]
broken B1–C2, C3–H6; formed B1–C3, C2–C4, C5–H6
barrier 50.9 ± 0.6 kcal/mol   ΔE +10.2 ± 0.6 kcal/mol

C[CH:2]([BH2:1])[C:3](O)(O)C=[CH2:4]>>C[CH:2]=[BH:1].O[C:3](O)=C[CH3:4]
broken B1–H5, C2–C3; formed C4–H5
barrier 62.9 ± 0.6 kcal/mol   ΔE +37.8 ± 0.6 kcal/mol